Easiest reactions found, calculated (electronic energies, gas phase; products apart; closed-shell steps only)

CCO/C(C)=C(\SC)C(=O)Cl
- C=C(OCC)C(=C=O)SC.Cl: ΔE = 92 ± 3 kJ/mol, activation energy 143 ± 3 kJ/mol  (loss of hydrogen chloride)
- C.C=C(OCC)C(=S)C(=O)Cl: ΔE = 84 ± 3 kJ/mol, activation energy 346 ± 3 kJ/mol  (loss of methane)

---

CC1=NCC(F)[SiH2]1
- C=C/N=C(/C)[SiH2]F: ΔE = -137 ± 2 kJ/mol, activation energy 178 ± 2 kJ/mol
- CC1=NCC[SiH]1F: ΔE = -244 ± 2 kJ/mol, activation energy 179 ± 2 kJ/mol
- CC1=NC=C[SiH2]1.F: ΔE = 23 ± 2 kJ/mol, activation energy 243 ± 2 kJ/mol  (loss of hydrogen fluoride)
- CC1=NCC=[SiH]1.F: ΔE = 103 ± 2 kJ/mol, activation energy 288 ± 2 kJ/mol  (loss of hydrogen fluoride)
- C=C1NCC(F)[SiH2]1: ΔE = 25 ± 2 kJ/mol, activation energy 289 ± 2 kJ/mol  ([1,3] hydrogen shift)
- C=C1N=CC(F)[SiH2]1.[H][H]: ΔE = 152 ± 2 kJ/mol, activation energy 382 ± 2 kJ/mol  (loss of hydrogen)

---

C/C=C(\S)CCCCl
- CCC(=S)CCCCl: ΔE = -12 ± 2 kJ/mol, activation energy 214 ± 2 kJ/mol
- C=C(S)CC.C=CCl: ΔE = 117 ± 2 kJ/mol, activation energy 241 ± 2 kJ/mol
- C=CC/C(S)=C/C.Cl: ΔE = 83 ± 2 kJ/mol, activation energy 257 ± 2 kJ/mol  (loss of hydrogen chloride)
- CC=C=CCCCl.S: ΔE = 144 ± 2 kJ/mol, activation energy 349 ± 2 kJ/mol  (loss of hydrogen sulfide)
- CC=C=S.CCCCl: ΔE = 107 ± 2 kJ/mol, activation energy 419 ± 2 kJ/mol

---

OC1=C(O)COC=C1
- C=C(O)/C(O)=C\C=O: ΔE = -8 ± 1 kJ/mol, activation energy 87 ± 1 kJ/mol  (ring opening)
- OC1=CCOC=C1O: ΔE = 7 ± 1 kJ/mol, activation energy 204 ± 1 kJ/mol  ([1,5] hydrogen shift)
- OC1=C(O)CC=[O+][CH-]1: ΔE = 148 ± 1 kJ/mol, activation energy 247 ± 2 kJ/mol  (hydrogen shift)
- OC1=C[C@H]2O[C@H]2[C@@H]1O: ΔE = 41 ± 1 kJ/mol, activation energy 345 ± 1 kJ/mol

---

C/N=C1/NC1C#N
- C=N[C@]12N[C@H]1C2=N: ΔE = 169 ± 2 kJ/mol, activation energy 332 ± 2 kJ/mol

---

CCCC(C)(S)N(C)/C=C\O
- CCCC(C)([S-])/[N+](C)=C/CO: ΔE = 77 ± 3 kJ/mol, activation energy 186 ± 3 kJ/mol  ([1,5] hydrogen shift)

---

C[C@]1(O)C[C@H](O[C@H](N)O)O1
- C[C@]1(O)C[C@H](OC=O)O1.N: ΔE = 6 ± 3 kJ/mol, activation energy 176 ± 3 kJ/mol  (loss of ammonia)
- CC(=O)C[C@@H](O)O[C@H](N)O: ΔE = -65 ± 3 kJ/mol, activation energy 181 ± 3 kJ/mol
- C[C@]1(O)C[C@H](O)O1.N=CO: ΔE = 42 ± 3 kJ/mol, activation energy 220 ± 3 kJ/mol
- C[C@]1(O)C[C@H](OC=N)O1.O: ΔE = 47 ± 3 kJ/mol, activation energy 226 ± 3 kJ/mol  (loss of water)
- C=C1C[C@H](O[C@H](N)O)O1.O: ΔE = 92 ± 3 kJ/mol, activation energy 305 ± 3 kJ/mol  (loss of water)

---

CC(=S)OCON
- CC(=S)O[CH-]O[NH3+]: ΔE = 258 ± 2 kJ/mol, activation energy 269 ± 2 kJ/mol  ([1,3] hydrogen shift)
- CC=S.NOC=O: ΔE = 32 ± 2 kJ/mol, activation energy 287 ± 2 kJ/mol
- C=C(S)OCON: ΔE = 73 ± 2 kJ/mol, activation energy 290 ± 2 kJ/mol  ([1,3] hydrogen shift)